Calculated reactions, lowest barriers found (gas phase, electronic energies; products apart; closed-shell steps only; from a machine-learned potential)

C/N=C/C1(O)ON(C)S1
→ C/N=C/C(=O)O.CN=S: barrier 15 ± 1 kcal/mol, ΔE = -28 ± 2 kcal/mol  (retro-[2+2] cycloaddition)
→ C/N=C/C(O)=S.CN=O: barrier 37 ± 2 kcal/mol, ΔE = -1 ± 1 kcal/mol  (retro-[2+2] cycloaddition)
→ C/N=C/C(=O)SN(C)O: barrier 49 ± 1 kcal/mol, ΔE = -16 ± 1 kcal/mol
C=NC[C@@]1(CN)O[C@@H]1C
→ C=CC(O)(CN)CN=C: barrier 62 ± 1 kcal/mol, ΔE = -10 ± 1 kcal/mol
→ C=NCC(CN)C(C)=O: barrier 63 ± 2 kcal/mol, ΔE = -24 ± 1 kcal/mol
→ C=N.C=NC[C@H]1O[C@@H]1C: barrier 111 ± 1 kcal/mol, ΔE = 25 ± 1 kcal/mol
CC/C=C(C)\C(P)=N/N
→ C/C=C/C(C)=C(/P)NN: barrier 49 ± 1 kcal/mol, ΔE = 9 ± 1 kcal/mol  ([1,5] hydrogen shift)
→ CC[C@@H]1[C@@H](C)[C@]1(P)N=N: barrier 55 ± 1 kcal/mol, ΔE = 14 ± 1 kcal/mol
→ CCCC1(C)P/C1=N/N: barrier 57 ± 2 kcal/mol, ΔE = 10 ± 1 kcal/mol
→ C/C=C\C(C)=C(\P)NN: barrier 62 ± 1 kcal/mol, ΔE = 11 ± 1 kcal/mol  ([1,5] hydrogen shift)